Reactions found by calculation (electronic energies, gas phase; products apart; ±0.6 kcal/mol)

reactant: CC1=CC[C@@:1]([OH:2])([Cl:3])[C@H]1C
product: CC1=CC[C:1](=[O:2])C1C.[ClH:3]
bonds: broken C1–Cl3, O2–H4; formed Cl3–H4
barrier: 30 kcal/mol
reaction energy: 6 kcal/mol

reactant: CC1=[CH:1]C[C@:2](Cl)([OH:3])[C@H:4]1C
product: C/C([CH2:1]C[C:2](Cl)=[O:3])=[CH:4]/C
bonds: broken C2–C4, O3–H5; formed C1–H5
barrier: 68 kcal/mol
reaction energy: 2 kcal/mol

reactant: C[C@H]1[C:1](C)=C[CH2:2][C@:3]1(Cl)[OH:4]
product: C[C@@H]([C@@H:1](C)C=[CH2:2])[C:3](Cl)=[O:4]
bonds: broken C2–C3, O4–H5; formed C1–H5
barrier: 72 kcal/mol
reaction energy: 4 kcal/mol

reactant: CC1=CC[C@:1](Cl)([OH:2])[C@H:3]1C
product: CC1=CC[C:1](Cl)=[C:3]1C.[OH2:2]
bonds: broken C1–O2, C3–H4; formed O2–H4
barrier: 73 kcal/mol
reaction energy: 10 kcal/mol

reactant: CC1=C[CH2:1][C@:2](Cl)([OH:3])[C@H]1C
product: CC1=C[CH:1]=[C:2](Cl)C1C.[OH2:3]
bonds: broken C1–H4, C2–O3; formed O3–H4
barrier: 73 kcal/mol
reaction energy: 13 kcal/mol

reactant: CC1=C[CH2:1][C@:2](Cl)([OH:3])[C@H]1C
product: C/C(=C/[CH3:1])C(C)[C:2](Cl)=[O:3]
bonds: broken C1–C2, O3–H4; formed C1–H4
barrier: 84 kcal/mol
reaction energy: 2 kcal/mol